Lowest calculated barriers found (electronic energies, gas phase; products apart; ±3 kJ/mol)

reaction, barrier, reaction energy (kJ/mol)
C[C@@]1(S)CC[Si@H](O)[C@@]1(P)SN -> C[C@@]1(S)CC[Si@H](O)C1=S.NP | 208 | 42
C[C@@]1(S)CC[Si@H](O)[C@@]1(P)SN -> CC(S)(CC[SiH2]O)C(=P)SN | 228 | 104
C[C@@]1(S)CC[Si@H](O)[C@@]1(P)SN -> C=C1CC[Si@H](O)[C@@]1(P)SN.S | 264 | 89
C[C@@]1(S)CC[Si@H](O)[C@@]1(P)SN -> C[C@@](S)(CC[SiH]=O)[C@H](P)SN | 316 | 168
C=C1CONC(F)=C1C -> C=C=C(C)C(=N)F.C=O | 142 | -4
C=C1CONC(F)=C1C -> CC1=C(C)C(F)=NOC1 | 280 | -44